Easiest reactions found, calculated (gas phase, electronic energies; products apart; ±0.7 kcal/mol)

# C=C(C)N=C=C(O)C(C)N

| product | reaction energy (kcal/mol) | barrier (kcal/mol) | kind |
|---|---|---|---|
| CC(N)C(=O)C1=NC1(C)C | -7.2 | 40.9 |  |
| CC1=N[C-]=C(O)C(C)[NH2+]C1 | 45.6 | 53.9 | ring closure (ring of 7) |
| C=CC.CC(N)C(=O)C#N | -13.1 | 68.3 | loss of propene |